Computed reactions, easiest found (gas phase, electronic energies; reactants and products apart; from a machine-learned potential)

From C#Cc1ccns1.N/N=C(\N)O

| product | reaction energy (kcal/mol) | barrier (kcal/mol) |
|---|---|---|
| C=C(c1ccns1)N(N)C(=N)O | -27 ± 1 | 44 ± 1 |

---

From CCNC(C)(O)CNC

| product | reaction energy (kcal/mol) | barrier (kcal/mol) |
|---|---|---|
| CCN.CNCC(C)=O | 11 ± 1 | 39 ± 1 |
| CC/N=C(/C)CNC.O | 14 ± 1 | 53 ± 1 |

---

From C=COCP.FC1(S)CNC1

| product | reaction energy (kcal/mol) | barrier (kcal/mol) |
|---|---|---|
| CC(OCP)SC1(F)CNC1 | -24 ± 1 | 37 ± 1 |

---

From C=CC(Cl)OCP

| product | reaction energy (kcal/mol) | barrier (kcal/mol) |
|---|---|---|
| ClC1CCPCO1 | -23 ± 1 | 50 ± 1 |
| C/C=C/Cl.O=CP | 8 ± 1 | 51 ± 1 |
| C=C=COCP.Cl | 32 ± 1 | 53 ± 1 |
| C=CC(O)Cl.C=P | 14 ± 1 | 56 ± 1 |
| C[C@H]1PCO[C@H]1Cl | -25 ± 1 | 74 ± 1 |

---

From C[Si]1(SS)CC1=O

| product | reaction energy (kcal/mol) | barrier (kcal/mol) |
|---|---|---|
| C=[Si](C)SS.[C-]#[O+] | -1 ± 1 | 11 ± 1 |

---

From C=C(F)/C(N)=C(\C)CC

| product | reaction energy (kcal/mol) | barrier (kcal/mol) |
|---|---|---|
| C=C(CC)/C(N)=C(\C)F | -2 ± 1 | 37 ± 1 |
| CCC1(C)CC(F)=C1N | 4 ± 1 | 41 ± 1 |
| C/C(F)=C(/N)C1(C)CC1 | 3 ± 1 | 73 ± 1 |
| C/C=C1\CCC(F)=C1N.[H][H] | 13 ± 1 | 98 ± 2 |